Substituent effects on [R]CC(=O)OC(C)=O with water (addition), calculated (gas phase, electronic energies; relative to separate molecules; lowest routes found; ±0.5 kcal/mol)

R = fluoro: CC(=O)OC(=O)CF.O → CC(O)(O)OC(=O)CF

barrier, kcal/mol
CC(=O)OC(=O)CC1CC1.O → CC(O)(O)OC(=O)CC1CC1: 34.5
CC(=O)OC(=O)CF.O → CC(O)(O)OC(=O)CF: 34.8
COCC(=O)OC(C)=O.O → COCC(=O)OC(C)(O)O: 35.8
CC(=O)OC(=O)CCC(=O)O.O → CC(O)(O)OC(=O)CCC(=O)O: 42.0
CC(=O)OC(=O)CCO.O → CC(O)(O)OC(=O)CCO: 43.5